Calculated reaction path (gas phase, electronic energies; machine-learned potential, ±3 kJ/mol)

CC1=CNC(/C=C(/C)N)C1=O → CC(=N)CC1N=CC(C)=C1O

Reactant (Å):
C 2.94 1.34 1.28
C 1.73 0.47 1.20
N 1.88 -0.82 1.69
C 0.55 0.91 0.73
C -0.69 0.06 0.74
N -1.90 0.81 0.43
C -2.36 0.41 -0.80
C -1.73 -0.68 -1.30
C -2.03 -1.45 -2.54
C -0.68 -1.01 -0.36
O 0.09 -1.97 -0.38
H 3.31 1.38 2.30
H 3.74 0.95 0.65
H 2.71 2.36 0.96
H 2.84 -1.09 1.86
H 1.37 -1.53 1.18
H 0.48 1.91 0.32
H -0.78 -0.45 1.70
H -1.90 1.80 0.64
H -3.18 0.95 -1.26
H -1.13 -1.57 -3.15
H -2.79 -0.96 -3.14
H -2.38 -2.46 -2.30

Transition state (Å), 213 kJ/mol above it:
C 2.55 1.68 0.76
C 1.55 0.58 0.91
N 1.97 -0.65 0.69
C 0.22 0.93 1.21
C -1.01 0.02 1.13
N -1.83 1.00 0.36
C -2.07 0.39 -0.81
C -1.59 -0.91 -0.96
C -1.69 -1.81 -2.14
C -0.87 -1.20 0.22
O -0.19 -2.21 0.49
H 3.53 1.37 1.13
H 2.65 1.93 -0.30
H 2.23 2.57 1.28
H 2.90 -0.80 0.34
H 1.30 -1.44 0.71
H 0.13 1.72 1.95
H -1.46 -0.25 2.08
H -0.54 1.59 0.33
H -2.56 0.95 -1.60
H -0.71 -2.21 -2.39
H -2.07 -1.27 -3.01
H -2.35 -2.65 -1.95

Product (Å), at 9 kJ/mol:
C 2.78 1.75 1.35
C 1.77 0.68 1.08
N 1.97 -0.56 1.28
C 0.46 1.15 0.51
C -0.71 0.17 0.60
N -1.94 0.89 0.26
C -2.49 0.21 -0.68
C -1.78 -0.98 -1.11
C -2.20 -1.96 -2.16
C -0.67 -1.01 -0.33
O 0.29 -1.94 -0.34
H 3.72 1.33 1.70
H 2.96 2.33 0.45
H 2.40 2.44 2.10
H 2.90 -0.73 1.66
H 0.97 -1.65 0.31
H 0.17 2.07 1.03
H -0.79 -0.18 1.63
H 0.62 1.44 -0.53
H -3.44 0.54 -1.11
H -1.40 -2.68 -2.34
H -2.42 -1.45 -3.10
H -3.09 -2.51 -1.86

Changing bonds at start, saddle and product (Å; atoms numbered as listed): N3-H16 1.01, 1.03, 1.77; N6-H19 1.01, 1.42, 2.73; C4-H19 2.61, 1.34, 1.09; O11-H16 2.07, 1.69, 0.98